Calculated reactions, lowest barriers found (gas phase, electronic energies; reactants and products apart; closed-shell steps only)

Reactant: CCC(C)S[SiH3]
Product: C=CCC.[SiH3]S
Barrier: 63.2 ± 0.4 kcal/mol
Reaction energy: 22.9 ± 0.4 kcal/mol

Reactant: CCC(C)S[SiH3]
Product: C/C=C/C.[SiH3]S
Barrier: 64.1 ± 0.4 kcal/mol
Reaction energy: 20.4 ± 0.4 kcal/mol

Reactant: CCC(C)S[SiH3]
Product: C/C=C\C.[SiH3]S
Barrier: 65.0 ± 0.4 kcal/mol
Reaction energy: 21.5 ± 0.4 kcal/mol

Reactant: CCC(C)S[SiH3]
Product: CCC(C)=S.[SiH4]
Barrier: 71.8 ± 0.4 kcal/mol
Reaction energy: 39.3 ± 0.4 kcal/mol

Reactant: CCC(C)S[SiH3]
Product: CC(S)CC[SiH3]
Barrier: 73.7 ± 0.4 kcal/mol
Reaction energy: 15.2 ± 0.4 kcal/mol

Reactant: CCC(C)S[SiH3]
Product: CCC1C[SiH2]S1.[H][H]
Barrier: 79.0 ± 0.4 kcal/mol
Reaction energy: 21.5 ± 0.4 kcal/mol

Reactant: CCC(C)S[SiH3]
Product: CCCCS[SiH3]
Barrier: 83.0 ± 0.4 kcal/mol
Reaction energy: 1.7 ± 0.4 kcal/mol

Reactant: CCC(C)S[SiH3]
Product: C[C@@H]([SiH3])[C@@H](C)S
Barrier: 87.2 ± 0.4 kcal/mol
Reaction energy: 16.9 ± 0.4 kcal/mol

Reactant: CCC(C)S[SiH3]
Product: CCC(S)C[SiH3]
Barrier: 88.4 ± 0.4 kcal/mol
Reaction energy: 15.4 ± 0.4 kcal/mol

Reactant: O[C@@]12CCS[C@H]1C2
Product: O=C1C[CH-][SH+]CC1
Barrier: 20.6 ± 0.5 kcal/mol
Reaction energy: -8.0 ± 0.5 kcal/mol

Reactant: C#COC#CO.C=C(O)C(=O)Br
Product: C#COC(=C=O)C(O)(Br)C(=C)O
Barrier: 13.2 ± 0.8 kcal/mol
Reaction energy: -41.8 ± 0.9 kcal/mol

Reactant: C#COC#CO.C=C(O)C(=O)Br
Product: C#COC(=C=O)C(C)(O)C(=O)Br
Barrier: 13.5 ± 0.9 kcal/mol
Reaction energy: -57.3 ± 0.9 kcal/mol

Reactant: C#COC#CO.C=C(O)C(=O)Br
Product: C#CO/C=C(\O)CC(=O)C(=O)Br
Barrier: 23.9 ± 0.8 kcal/mol
Reaction energy: -68.3 ± 0.9 kcal/mol

Reactant: C#COC#CO.C=C(O)C(=O)Br
Product: C=C(CC(=O)C(=O)Br)OC#CO
Barrier: 24.0 ± 0.8 kcal/mol
Reaction energy: -58.9 ± 0.8 kcal/mol

Reactant: C#COC#CO.C=C(O)C(=O)Br
Product: OC#COC1=CCC(O)=C(Br)O1
Barrier: 27.6 ± 0.8 kcal/mol
Reaction energy: -46.7 ± 0.8 kcal/mol

Reactant: CCN/C=C(\CN)C(S)OO
Product: CC/[NH+]=C/[C@@H](CN)[C@H]([S-])OO
Barrier: 41.6 ± 0.8 kcal/mol
Reaction energy: 20.2 ± 0.8 kcal/mol

Reactant: CCN/C=C(\CN)C(S)OO
Product: CC/[NH+]=C/[C@@H](CN)[C@@H]([S-])OO
Barrier: 43.4 ± 0.8 kcal/mol
Reaction energy: 10.6 ± 0.8 kcal/mol

Reactant: C=C(CC)N(C#N)C#N
Product: C#CCC.N#CN=C=N
Barrier: 58.9 ± 0.6 kcal/mol
Reaction energy: 38.6 ± 0.6 kcal/mol

Reactant: C=C(CC)N(C#N)C#N
Product: C=C1CCN[C]N1C#N
Barrier: 80.3 ± 0.7 kcal/mol
Reaction energy: 11.1 ± 0.6 kcal/mol

Reactant: C=C(CC)N(C#N)C#N
Product: C=C1CCC(=N)N1C#N
Barrier: 84.3 ± 0.6 kcal/mol
Reaction energy: -21.6 ± 0.6 kcal/mol

Reactant: ON=C=CBr.[O-]C1=C[SH+]S1
Product: O=C1CSS1.ON=C=CBr
Barrier: 8.6 ± 0.7 kcal/mol
Reaction energy: -42.1 ± 0.7 kcal/mol

Reactant: C[C@@H]1O[C@]1(C)PC(=O)Cl
Product: C[C@@H]1O[C@]1(C)P(Cl)C=O
Barrier: 34.1 ± 0.6 kcal/mol
Reaction energy: -5.9 ± 0.6 kcal/mol

Reactant: C[C@@H]1O[C@]1(C)PC(=O)Cl
Product: C[C@@H]1O[C@]1(C)P=C=O.Cl
Barrier: 36.2 ± 0.6 kcal/mol
Reaction energy: 14.6 ± 0.6 kcal/mol

Reactant: C[C@@H]1O[C@]1(C)PC(=O)Cl
Product: C/C(=P/C(=O)Cl)C(C)O
Barrier: 42.4 ± 0.6 kcal/mol
Reaction energy: -9.7 ± 0.6 kcal/mol

Reactant: C[C@@H]1O[C@]1(C)PC(=O)Cl
Product: C[C@@H]1OC(=O)P[C@@]1(C)Cl
Barrier: 53.9 ± 0.7 kcal/mol
Reaction energy: -29.9 ± 0.6 kcal/mol

Reactant: C[C@@H]1O[C@]1(C)PC(=O)Cl
Product: C[C@@H]1O[C@]1(C)/P=C(/O)Cl
Barrier: 57.0 ± 0.6 kcal/mol
Reaction energy: 16.8 ± 0.6 kcal/mol

Reactant: C[C@@H]1O[C@]1(C)PC(=O)Cl
Product: CC(=O)C(C)PC(=O)Cl
Barrier: 59.7 ± 2.1 kcal/mol
Reaction energy: -24.4 ± 0.6 kcal/mol

Reactant: C[C@@H]1O[C@]1(C)PC(=O)Cl
Product: C=C(PC(=O)Cl)C(C)O
Barrier: 61.7 ± 0.7 kcal/mol
Reaction energy: -8.9 ± 0.6 kcal/mol

Reactant: ClCC1COCO1
Product: ClC1COCOC1
Barrier: 61.2 ± 0.5 kcal/mol
Reaction energy: -2.8 ± 0.5 kcal/mol

Reactant: ClCC1COCO1
Product: C=C1COCO1.Cl
Barrier: 67.8 ± 0.5 kcal/mol
Reaction energy: 15.7 ± 0.5 kcal/mol

Reactant: ClCC1COCO1
Product: OCOC/C=C/Cl
Barrier: 70.8 ± 0.5 kcal/mol
Reaction energy: 10.3 ± 0.5 kcal/mol

Reactant: ClCC1COCO1
Product: OCOC/C=C\Cl
Barrier: 73.0 ± 0.5 kcal/mol
Reaction energy: 11.0 ± 0.5 kcal/mol

Reactant: ClCC1COCO1
Product: C=COCOCCl
Barrier: 74.3 ± 0.6 kcal/mol
Reaction energy: 17.0 ± 0.5 kcal/mol

Reactant: ClCC1COCO1
Product: OCO/C=C/CCl
Barrier: 84.2 ± 0.5 kcal/mol
Reaction energy: 7.1 ± 0.5 kcal/mol

Reactant: ClCC1COCO1
Product: O=COCCCCl
Barrier: 85.1 ± 2.1 kcal/mol
Reaction energy: -17.7 ± 0.5 kcal/mol

Reactant: ClCC1COCO1
Product: C=C(CCl)OCO
Barrier: 85.2 ± 0.5 kcal/mol
Reaction energy: 6.6 ± 0.5 kcal/mol

Reactant: ClCC1COCO1
Product: CC(CCl)OC=O
Barrier: 87.4 ± 2.1 kcal/mol
Reaction energy: -19.4 ± 0.5 kcal/mol

Reactant: ClCC1COCO1
Product: COCC(=O)CCl
Barrier: 88.2 ± 2.1 kcal/mol
Reaction energy: 5.2 ± 0.5 kcal/mol